Easiest reactions found, calculated (gas phase, electronic energies; products apart; closed-shell steps only; machine-learned potential)

# N#CCCC(C=O)C1CC1
- N#CCC/C(=C\O)C1CC1: barrier 75.2 ± 0.7 kcal/mol; reaction energy +7.8 ± 0.7 kcal/mol  ([1,3] hydrogen shift)
- C=C(C)C(C=O)CCC#N: barrier 76.3 ± 2.1 kcal/mol; reaction energy -8.1 ± 0.7 kcal/mol
- N=C1CCC(C2CC2)=CO1: barrier 76.9 ± 0.8 kcal/mol; reaction energy +3.9 ± 0.7 kcal/mol
- C=O.N#CC/C=C/C1CC1: barrier 78.1 ± 0.7 kcal/mol; reaction energy +32.1 ± 0.7 kcal/mol  (loss of formaldehyde)
- N=C1CCC(C=O)C12CC2: barrier 96.6 ± 0.8 kcal/mol; reaction energy -0.7 ± 0.7 kcal/mol